Easiest reactions found, calculated (gas phase, no zero-point energy; products apart; closed-shell steps only; machine-learned potential, ±0.4 kcal/mol)

reaction, reaction energy, barrier (kcal/mol)
CCCOC(C)(C)OCC>>C=C(C)OCCC.CCO  20.6  65.6
CCCOC(C)(C)OCC>>CCC=O.CCOC(C)C  13.3  80.3
CCCOC(C)(C)OCC>>CC=O.CCCOC(C)C  13.6  80.8
CCCOC(C)(C)OCC>>CC.CC(C)=O.CCC=O  12.3  91.0
C/C=C1\NC[C@H](F)[C@@H](C)O1>>CCC1=NC[C@H](F)[C@@H](C)O1  -14.2  57.3
C/C=C1\NC[C@H](F)[C@@H](C)O1>>CC=C=NC[C@H](F)[C@@H](C)O  17.2  74.0